Computed reactant, transition state and product (gas phase, electronic energies; ±2 kJ/mol)

CN1OC=C(O)N1C → C/N=[N+](C)\C(O)=C/[O-] (ring opening)

Start (Å)
C -1.279 1.641 -0.016
N -1.115 0.203 -0.206
O -1.286 -0.370 1.152
C -0.001 -0.391 1.659
C 0.896 -0.211 0.697
O 2.247 -0.247 0.750
N 0.237 -0.066 -0.563
C 0.299 -1.312 -1.338
H -2.288 1.811 0.348
H -1.154 2.108 -0.989
H -0.552 2.050 0.690
H 0.111 -0.560 2.713
H 2.579 0.427 0.151
H 1.346 -1.547 -1.514
H -0.173 -2.136 -0.800
H -0.202 -1.156 -2.289

Saddle point (Å), 26 kJ/mol above the start
C -1.273 1.654 -0.136
N -1.097 0.240 -0.440
O -1.325 -0.274 1.325
C -0.055 -0.338 1.628
C 0.851 -0.081 0.651
O 2.202 -0.260 0.692
N 0.172 -0.114 -0.609
C 0.307 -1.402 -1.298
H -2.260 1.771 0.295
H -1.229 2.179 -1.089
H -0.515 2.048 0.541
H 0.224 -0.652 2.624
H 2.631 0.597 0.652
H 1.366 -1.614 -1.405
H -0.172 -2.185 -0.710
H -0.162 -1.325 -2.273

Product (Å), -76 kJ/mol from the start
C -1.170 1.682 -0.283
N -0.851 0.520 -1.062
O -1.566 0.093 1.921
C -0.355 -0.098 1.913
C 0.462 -0.310 0.756
O 1.654 -0.977 0.954
N 0.000 -0.295 -0.522
C 0.560 -1.271 -1.471
H -1.916 1.474 0.489
H -1.541 2.434 -0.975
H -0.274 2.038 0.247
H 0.220 -0.181 2.849
H 2.384 -0.396 0.734
H 1.535 -0.934 -1.811
H 0.655 -2.236 -0.987
H -0.131 -1.300 -2.304

Changing bonds at start, saddle and product (Å; atoms numbered as listed): N2–O3 1.48, 1.85, 3.10